Calculated start, saddle point and product (electronic energies, gas phase; machine-learned potential, ±0.6 kcal/mol)

C=C(O)C(O)N=C(C)C → C=C(O)C=O.CC(C)=N

Reactant (Å):
C 0.855 1.168 2.080
C -0.334 1.099 1.483
O -1.092 2.201 1.267
C -0.936 -0.181 0.959
O -2.298 -0.197 1.354
N -0.929 -0.220 -0.490
C 0.110 -0.584 -1.133
C 1.427 -0.991 -0.530
C 0.038 -0.589 -2.630
H 1.433 0.271 2.232
H 1.247 2.112 2.426
H -1.989 1.887 1.105
H -0.417 -1.036 1.402
H -2.783 -0.489 0.575
H 2.036 -1.516 -1.262
H 1.289 -1.631 0.340
H 1.968 -0.105 -0.199
H 0.805 0.070 -3.042
H 0.241 -1.591 -3.011
H -0.941 -0.260 -2.963

Transition state (Å), 35.0 kcal/mol above it:
C 0.967 1.222 2.115
C -0.282 1.144 1.650
O -1.119 2.192 1.564
C -0.941 -0.130 1.155
O -2.306 -0.036 1.166
N -0.846 -0.251 -0.350
C 0.071 -0.635 -1.145
C 1.449 -0.940 -0.647
C -0.227 -0.775 -2.598
H 1.569 0.328 2.179
H 1.378 2.156 2.465
H -1.988 1.760 1.410
H -0.503 -1.019 1.626
H -2.018 -0.105 -0.199
H 2.085 -1.288 -1.456
H 1.404 -1.705 0.127
H 1.882 -0.047 -0.198
H 0.447 -0.137 -3.170
H -0.038 -1.803 -2.909
H -1.256 -0.510 -2.818

Product (Å), at 2.5 kcal/mol:
C 0.966 0.646 2.266
C -0.266 0.929 1.831
O -0.625 2.117 1.303
C -1.353 -0.064 1.894
O -2.469 0.229 1.513
N -0.581 -1.563 -0.466
C 0.108 -0.843 -1.265
C 1.574 -0.673 -1.008
C -0.440 -0.126 -2.465
H 1.161 -0.343 2.650
H 1.765 1.370 2.231
H -1.574 2.040 1.116
H -1.107 -1.052 2.296
H -1.558 -1.578 -0.756
H 2.153 -0.992 -1.875
H 1.870 -1.251 -0.138
H 1.803 0.381 -0.838
H -0.259 0.946 -2.375
H 0.071 -0.462 -3.368
H -1.509 -0.294 -2.578

Changing bonds at start, saddle and product (Å; atoms numbered as listed): C4-N6 1.45, 1.51, 2.90; O5-H14 0.96, 1.40, 3.04; N6-H14 2.16, 1.19, 1.02


CC(C)(CN)C(N)=O → CC(C)(CN)C(=N)O ([1,3] hydrogen shift)

Reactant (Å):
C 1.018 0.142 1.236
C 0.427 -0.099 -0.157
C 1.430 -0.883 -0.999
C -0.856 -0.934 -0.062
N -1.868 -0.368 0.840
C 0.233 1.279 -0.809
N -1.011 1.808 -0.732
O 1.164 1.857 -1.345
H 0.356 0.744 1.861
H 1.965 0.671 1.148
H 1.200 -0.811 1.736
H 2.339 -0.304 -1.132
H 1.023 -1.102 -1.987
H 1.672 -1.826 -0.509
H -0.559 -1.945 0.236
H -1.303 -1.008 -1.054
H -1.553 -0.430 1.799
H -2.716 -0.915 0.784
H -1.122 2.756 -1.043
H -1.693 1.369 -0.129

Transition state (Å), 46.5 kcal/mol above it:
C 1.013 0.132 1.249
C 0.382 -0.114 -0.125
C 1.392 -0.813 -1.032
C -0.860 -1.004 -0.003
N -1.885 -0.451 0.883
C 0.041 1.228 -0.714
N -1.084 1.884 -0.701
O 0.913 1.961 -1.327
H 0.337 0.675 1.910
H 1.922 0.720 1.144
H 1.269 -0.823 1.712
H 2.273 -0.192 -1.168
H 0.964 -1.012 -2.015
H 1.690 -1.763 -0.587
H -0.512 -1.996 0.311
H -1.305 -1.116 -0.993
H -1.581 -0.498 1.848
H -2.726 -1.008 0.822
H -0.204 2.657 -1.322
H -1.893 1.536 -0.206

Product (Å), at 14.0 kcal/mol:
C 0.998 0.181 1.222
C 0.308 -0.074 -0.122
C 1.287 -0.781 -1.064
C -0.898 -1.000 0.056
N -1.903 -0.489 0.988
C -0.093 1.265 -0.717
N -1.232 1.811 -0.781
O 0.986 1.930 -1.209
H 0.340 0.707 1.915
H 1.888 0.790 1.079
H 1.298 -0.768 1.671
H 2.186 -0.188 -1.206
H 0.834 -0.952 -2.042
H 1.567 -1.747 -0.642
H -0.504 -1.980 0.353
H -1.382 -1.129 -0.914
H -1.541 -0.478 1.932
H -2.707 -1.101 0.995
H 0.637 2.776 -1.515
H -1.919 1.226 -0.315

Changing bonds at start, saddle and product (Å; atoms numbered as listed): N7-H19 1.00, 1.32, 2.23; O8-H19 2.47, 1.32, 0.96


C/N=C(/N)ON(C)C → C=NC.CNC(N)=O

Reactant (Å):
C 1.316 -2.221 0.696
N 0.986 -1.034 1.463
C 0.030 -0.297 1.092
N -0.231 0.918 1.710
O -0.841 -0.617 0.071
N -0.829 0.247 -1.099
C 0.540 0.587 -1.441
C -1.655 1.422 -0.874
H 1.222 -3.093 1.342
H 2.360 -2.158 0.390
H 0.687 -2.364 -0.182
H -1.213 1.091 1.847
H 0.302 1.011 2.562
H 0.501 1.140 -2.378
H 1.106 -0.328 -1.598
H 1.036 1.207 -0.686
H -1.818 1.882 -1.848
H -1.203 2.156 -0.203
H -2.617 1.095 -0.485

Transition state (Å), 24.2 kcal/mol above it:
C 1.231 -1.931 0.730
N 1.076 -0.592 1.281
C -0.165 -0.110 1.260
N -0.333 1.148 1.818
O -1.114 -0.602 0.587
N -0.653 -0.020 -1.331
C 0.669 0.390 -1.299
C -1.613 1.063 -1.342
H 1.241 -2.643 1.557
H 2.198 -1.994 0.235
H 0.435 -2.209 0.039
H -1.286 1.370 2.045
H 0.339 1.382 2.529
H 0.835 1.462 -1.436
H 1.296 -0.242 -1.927
H 1.101 0.167 -0.233
H -1.678 1.398 -2.382
H -1.311 1.911 -0.721
H -2.584 0.692 -1.034

Product (Å), at -49.1 kcal/mol:
C 0.620 -2.043 0.663
N 1.053 -0.790 1.255
C 0.112 0.169 1.503
N 0.636 1.416 1.821
O -1.084 -0.034 1.446
N -0.245 0.222 -1.811
C 0.337 1.329 -1.617
C -1.696 0.225 -1.744
H -0.190 -2.450 1.261
H 1.452 -2.742 0.679
H 0.275 -1.904 -0.361
H -0.063 2.017 2.223
H 1.507 1.425 2.321
H -0.204 2.257 -1.413
H 1.420 1.372 -1.651
H 1.958 -0.454 0.974
H -2.092 -0.211 -2.659
H -2.111 1.229 -1.606
H -2.003 -0.394 -0.904

Bond lengths, start to saddle to product (Å; atoms in order): O5-N6 1.46, 2.06, 3.37; C7-H16 1.10, 1.17, 3.54; N2-H16 3.10, 1.69, 1.00